Calculated barriers (electronic energies, gas phase; relative to separate molecules; from a machine-learned potential)

Reactions of CC/N=C(/N)CC(C)=O

| product | barrier (kcal/mol) |
|---|---|
| CCNC(=N)CC(C)=O | 48.9 ± 0.6 |

* * *

Reactions of CCC(=S)/N=C(\O)CSC

| product | barrier (kcal/mol) |
|---|---|
| CC/C(S)=N/C(=O)CSC | 6.5 ± 0.7 |

* * *

Reactions of O[C@H]1CN[C@@H]2COCN=C12

| product | barrier (kcal/mol) |
|---|---|
| C=NC1=CNCC1O.C=O | 49.1 ± 0.7 |
| C=[NH+]C1COC[N-]/C1=C\O | 55.6 ± 2.1 |
| NCC(O)C1=CCOC=N1 | 67.2 ± 0.7 |
| C=NC1=C(CO)NCC1O | 71.4 ± 0.7 |
| C=N[C@H]1[C@@H](O)CN[C@@H]1C=O | 73.3 ± 0.7 |
| OC1=C2NCOCC2NC1 | 84.3 ± 0.7 |
| CNC1COCN=C1C=O | 89.0 ± 0.7 |
| O=CCNC1C=NCOC1 | 89.4 ± 0.7 |
| COC/N=C1\C=NCC1O | 107.0 ± 0.7 |

* * *

Reactions of C#CCCN=S.CCC(N)(Cl)Cl

| product | barrier (kcal/mol) |
|---|---|
| C#CCCNSCl.CCC(=N)Cl | 2.5 ± 2.2 |